CC(=O)OCO with 5 partners: lowest computed barriers found (gas phase, electronic energies; reactants and products apart; ±0.5 kcal/mol)

| partner | products | barrier (kcal/mol) | reaction energy (kcal/mol) |
|---|---|---|---|
| formaldehyde oxide | CC1(OCO)OCOO1 | 0 | -39 |
| hydroxyborane | CC(OBO)OCO | 14 | -35 |
| methyl hydroperoxide | COOC(C)=O.OCO | 40 | 2 |
| ethanol | CCOC(C)(O)OCO | 43 | 5 |
| pyrrole | CC(O)(OCO)n1cccc1 | 54 | 2 |